[1,2] shift of a group, calculated reaction energy and barrier (electronic energies, gas phase; closed-shell steps only; from a machine-learned potential)

reaction energy, barrier in kcal/mol
- BC(F)(C#CN)N1CO1 → NC#C/C([BH2-]F)=[N+]1/CO1: -23 ± 1, 4 ± 1
- CC1=CNN1N → CC1(N)C=[NH+][N-]1: +1 ± 1, 57 ± 1
- CC[C@H](CF)[C@@](C)(O)S → CCC(CF)[C-](C)[SH+]O: +47 ± 1, 76 ± 1
- CC[C@]1(C)C[C@]1(C)N=O → CCC1(C)CC(C)=[N+]1[O-]: -15 ± 1, 28 ± 1
- C#CC1(N=C)CC1 → C#C[C-]1CC[N+]1=C: +22 ± 1, 54 ± 2
- O=C1CC([N+](=O)[O-])C(=O)N1 → O=NOC1CC(=O)NC1=O: 0 ± 1, 66 ± 1